Easiest reactions found, calculated (gas phase, no zero-point energy; products apart; closed-shell steps only; from a machine-learned potential)

C/C=C/C1CC1
1. C/C=C/C=C/C; energy change -11.2 ± 0.2 kcal/mol   barrier 61.3 ± 2.0 kcal/mol
2. C=C/C=C\CC; energy change -7.4 ± 0.2 kcal/mol   barrier 61.8 ± 2.0 kcal/mol
3. C=CC/C=C/C; energy change -4.6 ± 0.2 kcal/mol   barrier 62.5 ± 2.0 kcal/mol
4. CC=C=CCC; energy change 4.7 ± 0.2 kcal/mol   barrier 64.7 ± 2.0 kcal/mol
5. C=C(C)/C=C/C; energy change -11.7 ± 0.2 kcal/mol   barrier 71.7 ± 2.0 kcal/mol
6. C=C/C=C/CC; energy change -8.6 ± 0.2 kcal/mol   barrier 86.0 ± 0.2 kcal/mol


FC(F)(F)/C=C\C1CC1
1. C=CC/C=C\C(F)(F)F; energy change -3.6 ± 0.6 kcal/mol   barrier 60.8 ± 2.1 kcal/mol
2. FC(F)(F)C1C=CCC1; energy change -26.6 ± 0.6 kcal/mol   barrier 62.5 ± 2.1 kcal/mol  ([1,3] shift of a group)
3. F.FC(F)=C=CC1CC1; energy change 45.9 ± 0.6 kcal/mol   barrier 84.3 ± 0.6 kcal/mol  (loss of hydrogen fluoride)


NC(=O)/C(=C\c1ccc(F)cc1)C1CC1
1. N=C(O)/C(=C\c1ccc(F)cc1)C1CC1; energy change 12.0 ± 1.1 kcal/mol   barrier 46.6 ± 1.1 kcal/mol  ([1,3] hydrogen shift)


COC(=O)/C=C\C1CC1
1. CO/C(O)=C/C=C1CC1; energy change 33.2 ± 0.4 kcal/mol   barrier 48.1 ± 0.4 kcal/mol  ([1,5] hydrogen shift)
2. C=C/C=C\CC(=O)OC; energy change -5.7 ± 0.4 kcal/mol   barrier 56.1 ± 0.4 kcal/mol
3. CCC=C=CC(=O)OC; energy change 5.5 ± 0.4 kcal/mol   barrier 62.0 ± 2.0 kcal/mol
4. COC1=CC(C2CC2)O1; energy change 40.9 ± 0.4 kcal/mol   barrier 63.3 ± 0.4 kcal/mol  (ring closure (ring of 4))
5. C=O.O=C/C=C\C1CC1; energy change 35.1 ± 0.4 kcal/mol   barrier 82.2 ± 0.4 kcal/mol  (loss of formaldehyde)
6. C=O.O[C]/C=C\C1CC1; energy change 82.6 ± 0.4 kcal/mol   barrier 101.0 ± 0.4 kcal/mol  (loss of formaldehyde)


C#C/C=C(\C(=O)O)C1CC1
1. C=C=CC1(C2CC2)OC1=O; energy change 21.9 ± 0.4 kcal/mol   barrier 51.5 ± 0.4 kcal/mol
2. C=C1C=C(C2CC2)C(=O)O1; energy change -31.9 ± 0.4 kcal/mol   barrier 56.6 ± 0.6 kcal/mol
3. C#C/C=C/C1CC1.O=C=O; energy change -6.2 ± 0.4 kcal/mol   barrier 69.4 ± 0.5 kcal/mol  (loss of carbon dioxide)
4. C=C=CC(C(=O)O)=C1CC1; energy change 6.5 ± 0.4 kcal/mol   barrier 84.0 ± 0.4 kcal/mol  ([1,5] hydrogen shift)
5. C=C=C[C@@]1(C(=O)O)[C@@H]2C[C@@H]21; energy change 18.7 ± 0.4 kcal/mol   barrier 93.7 ± 0.4 kcal/mol


F/C(=C\c1ccc(Cl)cc1)C1CC1
1. FC(/C=C1/C=CC(Cl)=CC1)=C1CC1; energy change 39.9 ± 0.9 kcal/mol   barrier 87.9 ± 0.9 kcal/mol  ([1,5] hydrogen shift)